[3,3] sigmatropic shift, calculated reaction energy and barrier (electronic energies, gas phase)

(reaction energy, barrier; kcal/mol)
- C=COC(C=C)P(C)C → CP(C)/C=C/CCC=O: -19.6 ± 0.6, 27.3 ± 0.6
- C=COC(C=C)CC → CC/C=C/CCC=O: -16.7 ± 0.3, 30.0 ± 0.3
- C=COC(C=C)OC → CO/C=C\CCC=O: -15.8 ± 0.3, 30.3 ± 0.3
- C#CCC(/C=C/N)OC=C → C#CC/C=C/C(N)CC=O: -11.3 ± 0.7, 31.1 ± 0.7
- C=COC(/C=C/Br)P(C)C → CP(C)/C=C\C(Br)CC=O: -20.7 ± 0.7, 31.6 ± 0.7
- C=COC1(CC)C=CC1 → CCC1=CC(CC=O)C1: -17.5 ± 0.4, 32.2 ± 0.4
- C=C/C=C/C(OC=C)c1cccs1 → C=C/C=C/C=C1/SC=CC1CC=O: -5.2 ± 0.9, 32.5 ± 0.9
- C=COC(/C=C/CN)C(C)C → CC(C)/C=C/C(CN)CC=O: -16.0 ± 0.8, 33.1 ± 0.8
- C=COC(C=C)Oc1ccccc1 → C=CO/C=C/CC1C=CC=CC1=O: +12.0 ± 0.5, 35.1 ± 0.5
- C=COC(C=C)CCO → O=CCC/C=C\CCO: -16.3 ± 0.4, 36.6 ± 0.4
- C=COC(/C=C/[SiH3])C1CCC1 → O=CCC([SiH3])/C=C\C1CCC1: -14.2 ± 0.8, 36.8 ± 0.8
- C=COC/C=C\F → C=CC(F)CC=O: -17.8 ± 0.5, 37.1 ± 0.5
- C=COC(Br)/C=C\CC(=O)O → O=CCC(/C=C/Br)CC(=O)O: -18.9 ± 0.8, 37.9 ± 0.8
- C=COC(/C=C\Cl)c1cccs1 → O=CCC1C=CS/C1=C/C=C\Cl: -4.9 ± 0.8, 40.7 ± 0.8
- C=COC(/C=C\CCl)[N+](=O)[O-] → O=CCO/[N+]([O-])=C/C=C\CCl: +0.8 ± 0.8, 44.1 ± 0.8